Calculated reactions (electronic energies, gas phase; relative to separate molecules; closed-shell steps only; ±0.7 kcal/mol)

Reactant: N=CCCO.c1c[nH]cn1
Product: N[C@@H](CCO)[C@@H]1C=NC=N1
Barrier: 26 kcal/mol

Reactant: N=CCCO.c1c[nH]cn1
Product: N[C@@H](CCO)[C@@H]1N=C=CN1
Barrier: 77 kcal/mol

* * *

Reactant: C=C=C=C1NC(=O)N=C1C
Product: C=C=C=C(N=C=O)C(C)=N
Barrier: 96 kcal/mol

Reactant: C=C=C=C1NC(=O)N=C1C
Product: C=C=C=C(N)C(=C)N=C=O
Barrier: 103 kcal/mol